Easiest reactions found, calculated (electronic energies, gas phase; reactants and products apart; machine-learned potential)

reaction, reaction energy, barrier (kcal/mol)
COC(=O)OCS.O=COO>>COC(=O)OC[SH]=O.O=CO,-35.0 ± 0.8,17.4 ± 0.8
COC(=O)OCS.O=COO>>COC(O)(OCS)OOC=O,+9.1 ± 0.8,36.6 ± 0.8
COC(=O)OCS.O=COO>>O=CCOC(=O)OCS.OO,+14.0 ± 0.8,81.0 ± 0.8
C=CO.COC(=O)OCC#N>>COC(=O)OCC(=N)CC=O,-19.4 ± 0.8,20.9 ± 0.8
C=CO.COC(=O)OCC#N>>COC(=O)OC=C=NC(C)O,+5.9 ± 0.8,41.1 ± 0.8
C=CO.COC(=O)OCC#N>>C=COC(O)(OC)OCC#N,+4.8 ± 0.8,41.6 ± 0.8
C=CO.COC(=O)OCC#N>>COC(=O)CC(O)OCC#N,-21.3 ± 0.8,44.0 ± 0.8
C=CO.COC(=O)OCC#N>>C=COC(=O)OC.N#CCO,+1.9 ± 0.8,51.9 ± 0.8
C=CO.COC(=O)OCC#N>>C=O.[C-]#[N+]C(O)CC(=O)OC,+14.7 ± 0.8,57.2 ± 0.9
N/C=C(\[SiH3])CS>>N=CC([SiH3])CS,+1.0 ± 0.4,46.0 ± 0.5
N/C=C(\[SiH3])CS>>C=C([SiH3])C(N)S,+6.6 ± 0.4,48.4 ± 0.4
N/C=C(\[SiH3])CS>>C=C([SiH3])C=N.S,+17.9 ± 0.4,53.7 ± 0.4
N/C=C(\[SiH3])CS>>NCC1([SiH3])CS1,+1.3 ± 0.4,59.1 ± 0.4
N/C=C(\[SiH3])CS>>C#CCS.N[SiH3],+25.4 ± 0.4,63.7 ± 0.4